Partners for CO[SiH2]Cl: lowest computed barriers found (electronic energies, gas phase; reactants and products apart; closed-shell steps only)

imidazole: CO[Si@H](Cl)[C@@H]1C=NCN1, barrier 149 ± 3 kJ/mol, ΔE -6 ± 3 kJ/mol
N,N-dimethylvinylamine: C=C.CO[SiH](Cl)N(C)C, barrier 181 ± 3 kJ/mol, ΔE -93 ± 3 kJ/mol
isoprene: C/C=C(/C)C[SiH](Cl)OC, barrier 123 ± 3 kJ/mol, ΔE -140 ± 3 kJ/mol
methanethiol: CO[SiH](Cl)SC.[H][H], barrier 186 ± 2 kJ/mol, ΔE -50 ± 2 kJ/mol
formaldehyde oxide: COCOO[SiH2]Cl, barrier -16 ± 2 kJ/mol, ΔE -185 ± 2 kJ/mol
silane: CO[SiH3].[SiH3]Cl, barrier 115 ± 1 kJ/mol, ΔE 23 ± 1 kJ/mol
trimethylamine: C.CO[SiH](Cl)N(C)C, barrier 296 ± 3 kJ/mol, ΔE -139 ± 2 kJ/mol
phenol: CO[SiH](Cl)Oc1ccccc1.[H][H], barrier 144 ± 3 kJ/mol, ΔE -90 ± 3 kJ/mol
methanol: CO[SiH2]OC.Cl, barrier 71 ± 2 kJ/mol, ΔE -4 ± 2 kJ/mol
methyl vinyl ether: CO[SiH2]CC(Cl)OC, barrier 155 ± 2 kJ/mol, ΔE 26 ± 2 kJ/mol
methylamine: CN[SiH](Cl)OC.[H][H], barrier 154 ± 2 kJ/mol, ΔE -58 ± 2 kJ/mol
methylborane: CBCl.CO[SiH3], barrier 56 ± 2 kJ/mol, ΔE 8 ± 2 kJ/mol
cyclopentadiene: CO[Si@H](Cl)[C@@H]1C=CCC1, barrier 108 ± 3 kJ/mol, ΔE -120 ± 3 kJ/mol
formic acid: COC(O)O[SiH2]Cl, barrier 77 ± 2 kJ/mol, ΔE -4 ± 2 kJ/mol
2-methoxybutadiene: CO/C(C)=C/C[SiH](Cl)OC, barrier 138 ± 3 kJ/mol, ΔE -139 ± 3 kJ/mol
pyridine: CO[Si@H](Cl)[C@H]1C=CCN=C1, barrier 170 ± 3 kJ/mol, ΔE -2 ± 3 kJ/mol
phosphine: CO.P[SiH2]Cl, barrier 216 ± 1 kJ/mol, ΔE 87 ± 1 kJ/mol